[R]C(Cl)C[O-] (loss of chloride): calculated barriers against R (gas phase, no zero-point energy; lowest routes found; machine-learned potential)

R = ethyl: CCC(Cl)C[O-] → CCC1CO1.[Cl-]

barrier, kcal/mol
O=C(O)CC(Cl)C[O-] → O=C(O)CC1CO1.[Cl-]: 7.6 ± 0.6
[O-]CC(Cl)CO → OCC1CO1.[Cl-]: 11.4 ± 0.4
CCC(Cl)C[O-] → CCC1CO1.[Cl-]: 5.8 ± 0.4
CC#CC(Cl)C[O-] → CC#CC1CO1.[Cl-]: 4.0 ± 0.5
[O-]CC(Cl)c1ccc(C(F)(F)F)cc1 → FC(F)(F)c1ccc(C2CO2)cc1.[Cl-]: 4.5 ± 1.0
[O-]CCCl → C1CO1.[Cl-]: 4.3 ± 0.3
N#CC(Cl)C[O-] → N#CC1CO1.[Cl-]: 4.6 ± 0.4
[O-]CC(Cl)CF → FCC1CO1.[Cl-]: 9.2 ± 0.4
NCC(Cl)C[O-] → NCC1CO1.[Cl-]: 5.3 ± 0.4
NC(Cl)C[O-] → NC1CO1.[Cl-]: 6.1 ± 0.4
CC(=O)C(Cl)C[O-] → CC(=O)C1CO1.[Cl-]: 5.6 ± 0.5
COCC(Cl)C[O-] → COCC1CO1.[Cl-]: 8.1 ± 0.5
CSC(Cl)C[O-] → CSC1CO1.[Cl-]: 6.7 ± 0.4
CC(C)(C)C(Cl)C[O-] → CC(C)(C)C1CO1.[Cl-]: 7.4 ± 0.6
[O-]CC(Cl)CCl → ClCC1CO1.[Cl-]: 9.5 ± 0.4
[O-]CC(Cl)Cc1ccccc1 → [Cl-].c1ccc(CC2CO2)cc1: 8.2 ± 0.8
C#CC(Cl)C[O-] → C#CC1CO1.[Cl-]: 4.2 ± 0.4
C=CCC(Cl)C[O-] → C=CCC1CO1.[Cl-]: 6.0 ± 0.5
O=CC(Cl)C[O-] → O=CC1CO1.[Cl-]: 2.5 ± 0.4
COC(=O)C(Cl)C[O-] → COC(=O)C1CO1.[Cl-]: 2.2 ± 0.6
COC(Cl)C[O-] → COC1CO1.[Cl-]: 1.4 ± 0.4
[O-]CC(F)Cl → FC1CO1.[Cl-]: 6.7 ± 0.3
C#CCC(Cl)C[O-] → C#CCC1CO1.[Cl-]: 9.2 ± 0.5
[O-]CC(Cl)Br → BrC1CO1.[Cl-]: 10.4 ± 0.4
[O-]CC(Cl)C1CC1 → C1CC1C1CO1.[Cl-]: 6.5 ± 0.5
O=[N+]([O-])C(Cl)C[O-] → O=[N+]([O-])C1CO1.[Cl-]: 5.3 ± 0.5
[O-]CC(Cl)C(F)(F)F → FC(F)(F)C1CO1.[Cl-]: 7.3 ± 0.6
[O-]CC(Cl)C(F)F → FC(F)C1CO1.[Cl-]: 10.8 ± 0.5
[O-]CC(Cl)Cl → ClC1CO1.[Cl-]: 8.5 ± 0.3
C=CC(Cl)C[O-] → C=CC1CO1.[Cl-]: 4.6 ± 0.4
CP(C)C(Cl)C[O-] → CP(C)C1CO1.[Cl-]: 4.9 ± 0.5
CC(Cl)C[O-] → CC1CO1.[Cl-]: 5.9 ± 0.4
CC(=O)OC(Cl)C[O-] → CC(=O)OC1CO1.[Cl-]: 6.1 ± 0.6
CC(=O)CC(Cl)C[O-] → CC(=O)CC1CO1.[Cl-]: 6.2 ± 0.6
Cc1ccc(C(Cl)C[O-])cc1 → Cc1ccc(C2CO2)cc1.[Cl-]: 4.4 ± 0.8
CS(=O)C(Cl)C[O-] → CS(=O)C1CO1.[Cl-]: 11.6 ± 0.5